Calculated reactions and barriers (electronic energies, gas phase; relative to separate molecules; products apart, ions in contact; closed-shell steps only; from a machine-learned potential)

C/N=C/C[CH:3]=[CH2:2].OC/C(Br)=N/[PH2:1] → C/N=C/C[CH:3]([PH:1]/N=C(\Br)CO)[CH3:2] (addition): broken P1–H4; formed P1–C3, H4–C2; barrier 36 ± 1 kcal/mol; reaction energy -30 ± 1 kcal/mol

* * *

CO[CH:4]=[CH2:3].FCC1[O:1][CH2:2]1 → CO[C@@H:4]1[O:1][C@@H](CF)[CH2:2][CH2:3]1 (two become one): broken O1–C2; formed O1–C4, C2–C3; barrier 57 ± 1 kcal/mol; reaction energy -54 ± 1 kcal/mol

C=CO[CH3:3].FCC1[O:1][CH2:2]1 → C=CO[CH2:3][O:1]C(CF)[CH3:2] (two become one): broken O1–C2, C3–H4; formed O1–C3, C2–H4; barrier 75 ± 2 kcal/mol; reaction energy -35 ± 1 kcal/mol

C1OC1[CH2:1][F:2].CO[CH:4]=[CH2:3] → CO[C@H:4]([CH2:1][C@H]1CO1)[CH2:3][F:2] (two become one): broken C1–F2; formed C1–C4, F2–C3; barrier 81 ± 1 kcal/mol; reaction energy -23 ± 1 kcal/mol

CO[CH:3]=[CH2:2].FC[CH:1]1CO1 → CO[C@@H:3]([C@@:1]1(CF)CO1)[CH3:2] (addition): broken C1–H4; formed C1–C3, H4–C2; barrier 83 ± 1 kcal/mol; reaction energy -26 ± 1 kcal/mol

* * *

CC[PH:2]C(O)S.CN[C:1]#CN=O → CC[P:2]([C@H](O)S)[C@H:1](C#[N+][O-])NC (addition): broken P2–H3; formed C1–P2, C1–H3; barrier 9 ± 1 kcal/mol; reaction energy -51 ± 1 kcal/mol

CCP[CH:3]([OH:4])[SH:5].C[NH:1]C#[C:2]N=O → CCP[CH:3]=[S:5].C[N:1]=C=[CH:2]N=O.[OH2:4] (loss of water): broken N1–H6, C3–O4, S5–H7; formed C2–H7, H6–O4; barrier 20 ± 1 kcal/mol; reaction energy -11 ± 1 kcal/mol

* * *

[O+](=[O:3])[O-:4].c1c(C2CO2)s[cH:2][cH:1]1 → C1=C([C@H]2CO2)S[C@@H:2]2[C@H:1]1[O:4]O[O:3]2 ([3+2] cycloaddition): formed C1–O4, C2–O3; barrier 8 ± 1 kcal/mol; reaction energy -36 ± 1 kcal/mol

O=[O+][O-:2].c1csc([CH:1]2CO2)c1 → C1=C/C(=[C:1]2/CO2)[S+]=C1.[O-]O[OH:2] (hydrogen transfer between molecules): broken C1–H3; formed H3–O2; barrier 23 ± 2 kcal/mol; reaction energy 13 ± 2 kcal/mol

[O+](=[O:2])[O-:3].c1c[cH:1]c(C2CO2)s1 → c1c[c:1]([O:2]O[OH:3])c(C2CO2)s1 (addition): broken C1–H4; formed C1–O2, H4–O3; barrier 37 ± 2 kcal/mol; reaction energy -43 ± 1 kcal/mol

[O+](=[O:3])[O-:4].c1csc(C2[CH2:1][O:2]2)c1 → c1csc(C2[CH2:1][O:4]O[O:3][O:2]2)c1 (two become one): broken C1–O2; formed C1–O4, O2–O3; barrier 52 ± 1 kcal/mol; reaction energy -20 ± 1 kcal/mol